Isomers, calculated energies in kJ/mol (gas phase, no zero-point energy; best shapes found; ±2 kJ/mol)

| isomer | energy |
|---|---|
| C[C@@H]1NCC(=O)[C@H](C)N1 | 0 |
| CC1=N[C@@H](C)O[C@H]1CN | 6 |
| C/C=N/C(C)C(=O)CN | 37 |

---

| isomer | energy |
|---|---|
| C#CC1C=C(CN)OC1 | 0 |
| C=C1OCC1C#CCN | 80 |
| C#CC(C#CCN)CO | 110 |

---

| isomer | energy |
|---|---|
| C=C1C=C(Cl)[C]N1C | 0 |
| CN(C#CCl)C1=CC1 | 230 |
| C[N+](/[C-]=C/Cl)=C1C=C1 | 292 |

---

| isomer | energy |
|---|---|
| N=C1CP2CC12 | 0 |
| C=C(N)C1=PC1 | 67 |
| NC12C=CP1C2 | 82 |
| C=PCC#CN | 135 |
| NC12CP13=C2C3 | 158 |

---

| isomer | energy |
|---|---|
| Cc1ccc(CC=[OH+])cc1 | 0 |
| Cc1ccc([CH+]CO)cc1 | 12 |
| CC1=CC/C(=C\C=[OH+])C=C1 | 22 |
| Cc1ccc(/C=C/[OH2+])cc1 | 96 |

---

| isomer | energy |
|---|---|
| CC1C(=O)OC(Cl)=C1O | 0 |
| C/C=C1/OC(=O)C(Cl)O1 | 17 |
| C/C=C1\OC(=O)C(Cl)O1 | 17 |
| CCC(=O)OC(Cl)=C=O | 92 |
| C/C=C(/O)OC(Cl)=C=O | 203 |